Isomers, calculated energies in kcal/mol (gas phase, no zero-point energy; best shapes found; ±0.6 kcal/mol)

isomer,energy
CN[C@@]1(C)C=NOC(=O)[C@H]1N,0
CN[C@@]1(C)C=NO[C@@]2(O)N[C@@H]12,31
C[NH2+]/C(C)=C\[N-]OC(=O)C=N,45

isomer,energy
C=C1C[C@@H](Br)C[C@]1(C)O,0
C=C(C)C(C)(O)/C=C/Br,20
C=C(C)[C@@]1(C)O[C@H]1CBr,24
CC1(C)OC1(C)/C=C/Br,25
C[C@@]1(O)[C@H]2[C@@H](Br)C[C@]21C,29